Calculated reactions, lowest barriers found (electronic energies, gas phase; products apart, ions in contact; closed-shell steps only)

product, reaction energy, barrier (kcal/mol)

Start: C=NSC(=O)OOCC
C=[N+]=S.CC[O-].O=C=O	-6.6 ± 2.1	22.6 ± 2.2
C#N.CCOOC(O)=S	+1.0 ± 0.6	46.1 ± 0.6  (loss of hydrogen cyanide)
C=NSC(=O)OCOC	-51.8 ± 0.6	58.5 ± 0.7


Start: CN(C)CC(=O)C[O-]
CN(C)/C=C(\[O-])CO	-11.3 ± 0.6	13.3 ± 0.6  ([1,4] hydrogen shift)
[CH2-]OC(=O)CN(C)C	+22.7 ± 0.6	29.9 ± 0.6  ([1,2] shift of a group)
CN(C)C/C([O-])=C\O	-1.2 ± 0.6	42.1 ± 0.6  ([1,2] hydrogen shift)
C.C=N/C=C(/[O-])CO	-14.8 ± 0.6	55.0 ± 0.6  (loss of methane)
CN(C)[CH-]C1(O)CO1	+44.1 ± 0.6	58.8 ± 0.6
[CH2-]N(C)CC(=O)CO	+30.8 ± 0.6	94.2 ± 0.6  ([1,6] hydrogen shift)


Start: C#CC(NCO)NNC
C#CC(N)NNC.C=O	+19.3 ± 0.6	47.0 ± 0.6  (loss of formaldehyde)
C#CC([N-]NC)[NH2+]CO	+54.8 ± 0.6	57.6 ± 0.6  ([1,3] hydrogen shift)
C#CC(N=C)NNC.O	+15.2 ± 0.6	61.8 ± 0.6  (loss of water)
C#C/C=N/NC.NCO	+8.6 ± 0.6	63.0 ± 0.6
C=C1OCNC1NNC	-24.8 ± 0.6	65.0 ± 0.6
CNNC1C=COCN1	-26.2 ± 0.6	84.3 ± 0.6